Isomers, calculated energies in kJ/mol (gas phase, electronic energies; best shapes found; ±3 kJ/mol)

COC1(C)OC(=O)CS1  0
C=C(OC)OC(=O)CS  93
C=C(OC)O/C(O)=C/S  173